Computed reactant, transition state and product (electronic energies, gas phase; machine-learned potential, ±1.6 kJ/mol)

CCC1=CC(OC)CO1 → C=O.CCC1C=CCO1 (loss of formaldehyde)

Reactant (Å):
C 2.62 0.47 -0.27
C 1.65 1.29 0.58
C 0.31 0.64 0.65
C -0.89 1.05 0.21
C -1.88 -0.06 0.43
O -2.33 -0.69 -0.77
C -1.29 -1.19 -1.59
C -1.08 -0.97 1.36
O 0.30 -0.59 1.24
H 2.73 -0.54 0.13
H 3.61 0.94 -0.27
H 2.27 0.40 -1.30
H 1.52 2.29 0.16
H 2.04 1.39 1.59
H -1.08 1.97 -0.30
H -2.81 0.27 0.90
H -0.63 -0.40 -1.94
H -0.69 -1.94 -1.07
H -1.78 -1.66 -2.44
H -1.38 -0.81 2.40
H -1.18 -2.02 1.11

Transition state (Å), 211 kJ/mol above it:
C 2.50 0.13 -0.45
C 1.48 1.12 0.11
C 0.15 0.50 0.39
C -1.11 1.14 0.48
C -1.97 0.19 0.95
O -2.11 -0.93 -0.92
C -0.95 -0.97 -1.49
C -1.16 -0.88 1.61
O 0.19 -0.60 1.20
H 2.64 -0.70 0.24
H 3.46 0.61 -0.60
H 2.16 -0.27 -1.40
H 1.33 1.95 -0.58
H 1.85 1.54 1.05
H -1.37 2.03 -0.06
H -3.03 0.28 1.06
H -0.18 -0.13 -0.92
H -0.33 -1.87 -1.33
H -0.88 -0.58 -2.52
H -1.20 -0.83 2.70
H -1.44 -1.88 1.28

Product (Å), at 52 kJ/mol:
C 2.54 0.42 -0.26
C 1.36 1.30 0.12
C 0.02 0.68 -0.26
C -1.16 1.50 0.14
C -1.90 0.85 1.03
O -2.06 -2.76 -0.96
C -0.89 -2.60 -1.19
C -1.30 -0.50 1.30
O -0.16 -0.57 0.43
H 2.46 -0.56 0.21
H 3.48 0.87 0.04
H 2.57 0.26 -1.34
H 1.43 2.27 -0.37
H 1.35 1.48 1.20
H -1.35 2.49 -0.25
H -2.80 1.20 1.51
H 0.02 0.47 -1.34
H -0.10 -3.15 -0.66
H -0.55 -1.89 -1.97
H -0.97 -0.60 2.34
H -1.98 -1.32 1.07

Changing bonds at start, saddle and product (Å; atoms numbered as listed): C5–O6 1.42, 2.18, 4.12; C7–H17 1.09, 1.28, 3.20; C3–H17 2.95, 1.49, 1.10


C#C/C=C\CC → C=C=C/C=C/C ([1,5] hydrogen shift)

Reactant (Å):
C -1.70 -1.52 1.98
C -0.75 -1.54 1.24
C 0.38 -1.60 0.37
C 0.67 -0.67 -0.55
C -0.13 0.56 -0.82
C 0.68 1.83 -0.54
H -2.54 -1.50 2.64
H 1.03 -2.45 0.50
H 1.56 -0.82 -1.14
H -0.45 0.56 -1.87
H -1.03 0.55 -0.21
H 0.98 1.87 0.51
H 1.58 1.85 -1.15
H 0.10 2.72 -0.76

Transition state (Å), 204 kJ/mol above it:
C -1.49 -0.93 1.19
C -0.62 -1.86 1.06
C 0.67 -1.78 0.54
C 0.92 -0.64 -0.20
C -0.06 0.36 -0.45
C 0.38 1.76 -0.80
H -2.56 -0.82 1.17
H 1.48 -2.42 0.86
H 1.96 -0.39 -0.38
H -0.96 0.04 -0.96
H -0.82 0.15 0.84
H 1.26 2.05 -0.23
H 0.63 1.84 -1.86
H -0.41 2.48 -0.59

Product (Å), at 0 kJ/mol:
C -1.93 -1.23 1.87
C -0.70 -1.21 1.42
C 0.53 -1.17 0.96
C 1.02 -0.21 -0.04
C 0.26 0.60 -0.78
C 0.79 1.57 -1.77
H -2.69 -1.81 1.38
H 1.23 -1.90 1.34
H 2.10 -0.18 -0.17
H -0.82 0.55 -0.66
H -2.21 -0.67 2.75
H 1.88 1.50 -1.85
H 0.37 1.41 -2.76
H 0.54 2.60 -1.49

Changing bonds at start, saddle and product (Å; atoms numbered as listed): C5–H11 1.09, 1.52, 4.49; C1–H11 3.09, 1.31, 1.08


C/C(=N\[C@H](C)Cl)[C@@H](C)O → C=C/N=C(\C)C(C)O.Cl (loss of hydrogen chloride)

Reactant (Å):
C -0.97 -0.62 1.09
C 0.22 -0.53 0.18
N 0.26 -0.50 -1.10
C -0.89 -0.48 -1.96
C -1.47 0.91 -2.09
Cl -2.21 -1.67 -1.53
C 1.57 -0.41 0.87
C 1.85 1.02 1.27
O 1.66 -1.30 1.97
H -1.16 -1.66 1.34
H -1.87 -0.21 0.64
H -0.76 -0.09 2.02
H -0.56 -0.85 -2.93
H -0.69 1.59 -2.43
H -2.29 0.91 -2.80
H -1.84 1.26 -1.12
H 2.32 -0.75 0.16
H 1.07 1.40 1.94
H 1.87 1.67 0.39
H 2.80 1.09 1.78
H 1.21 -0.90 2.72

Transition state (Å), 141 kJ/mol above it:
C -0.99 -1.07 0.93
C 0.26 -0.62 0.25
N 0.30 -0.33 -0.98
C -0.27 -0.05 -2.10
C -1.04 1.11 -2.35
Cl -3.54 -0.23 -1.38
C 1.54 -0.47 1.05
C 1.72 0.99 1.47
O 1.57 -1.35 2.15
H -0.85 -2.10 1.25
H -1.85 -0.97 0.27
H -1.14 -0.47 1.83
H -0.19 -0.82 -2.86
H -1.10 1.40 -3.40
H -2.13 0.61 -2.05
H -0.90 1.93 -1.66
H 2.37 -0.77 0.41
H 0.88 1.31 2.09
H 1.77 1.63 0.59
H 2.63 1.09 2.04
H 1.08 -0.96 2.87

Product (Å), at 60 kJ/mol:
C -0.83 -0.79 0.72
C 0.50 -0.46 0.11
N 0.73 -0.18 -1.11
C -0.26 -0.07 -2.09
C -1.07 0.98 -2.25
Cl -4.20 -0.46 -1.41
C 1.70 -0.42 1.04
C 1.91 0.99 1.56
O 1.58 -1.36 2.09
H -0.79 -1.79 1.14
H -1.64 -0.73 -0.00
H -1.05 -0.11 1.55
H -0.24 -0.86 -2.83
H -1.70 1.05 -3.13
H -3.01 -0.07 -1.71
H -1.07 1.81 -1.55
H 2.56 -0.73 0.45
H 1.04 1.34 2.11
H 2.09 1.68 0.73
H 2.77 1.01 2.22
H 1.10 -0.95 2.81

Bond lengths, start to saddle to product (Å; atoms in order): C4–Cl6 1.83, 3.35, 4.02; C5–H15 1.09, 1.23, 2.27; Cl6–H15 2.87, 1.77, 1.29